Calculated reactions, lowest barriers found (electronic energies, gas phase; products apart; closed-shell steps only; from a machine-learned potential)

product, reaction energy, barrier (kJ/mol)

Start: CC=C=C(C)OCC
C/C=C/[C-](C)/[O+]=C/C	+109 ± 8	182 ± 1  ([1,4] hydrogen shift)
C/C=C\C(C)=O.C=C	-21 ± 1	199 ± 1  (loss of ethylene)
CC#CCC.CC=O	+27 ± 1	208 ± 1  (loss of acetaldehyde)
C/C=C(\CC)C(C)=O	-147 ± 1	275 ± 1  ([1,3] shift of a group)
C/C=C(/CC)C(C)=O	-132 ± 1	292 ± 8  ([1,3] shift of a group)
C=C.CC=C=C(C)O	+81 ± 1	307 ± 1  (loss of ethylene)
C=C=C=CC.CCO	+120 ± 1	337 ± 2  (loss of ethanol)

* * *

Start: NC12OCC1=CNCC2=O
N=C1C(=O)CNC=C1CO	-122 ± 3	113 ± 3
N[C@@]12OCC3=CNC[C@]31O2	-3 ± 3	145 ± 3
N.O=C1CN=CC2=C1OC2	+64 ± 3	199 ± 3  (loss of ammonia)
C=O.N=C1C=CNCC1=O	-6 ± 3	266 ± 3  (loss of formaldehyde)
C=C=O.N=CC1=C(N)OC1	+88 ± 3	277 ± 3  (retro-[4+2] cycloaddition)

* * *

Start: O=CC/C(O)=C/Br
O=C1C[C@@H](O)[C@H]1Br	+15 ± 2	157 ± 2
C=CO.O=C=CBr	+142 ± 2	170 ± 2
OC1C/C(=C/Br)O1	+61 ± 2	248 ± 2
O/C=C/C(O)=C/Br	+15 ± 2	275 ± 2  ([1,3] hydrogen shift)
Br.O=C=CCC=O	+60 ± 2	320 ± 2  (loss of hydrogen bromide)

* * *

Start: O/C(=C/Cl)CCCl
O=C(CCl)CCCl	-42 ± 2	237 ± 2  ([1,3] hydrogen shift)
C=C/C(O)=C\Cl.Cl	+69 ± 2	246 ± 2  (loss of hydrogen chloride)
CC(Cl)/C(O)=C\Cl	-6 ± 2	289 ± 2
OC1(C(Cl)Cl)CC1	+42 ± 2	318 ± 2
ClC#CCCCl.O	+144 ± 2	342 ± 2  (loss of water)
O/C=C(/Cl)CCCl	0 ± 2	387 ± 2
CCCl.O=C=CCl	+99 ± 2	404 ± 2

* * *

Start: NC(=O)/C=C(\O)CCCO
N/C(O)=C/C(=O)CCCO	+18 ± 3	19 ± 3  ([1,5] hydrogen shift)
C=CC/C(O)=C/C(N)=O.O	+55 ± 3	297 ± 3  (loss of water)
NC(=O)[C@@H]1OCCC[C@H]1O	-4 ± 3	382 ± 3
C=O.CC/C(O)=C/C(N)=O	+80 ± 3	395 ± 3  (loss of formaldehyde)

* * *

Start: C=C(C)C(C)(N)CCF
C=CF.CC(C)=C(C)N	+82 ± 3	248 ± 3
C=CC(C)(N)C(=C)C.F	+52 ± 3	266 ± 3  (loss of hydrogen fluoride)
CC1(C)NC1(C)CCF	+29 ± 3	310 ± 3
C=C(C)C(=C)CCF.N	+52 ± 3	314 ± 3  (loss of ammonia)
CC1(C)[C@@H](CF)[C@]1(C)N	+21 ± 3	331 ± 9
C=C(C)C(C)=N.CCF	+45 ± 3	412 ± 3
C=CC.CC(=N)CCF	+65 ± 3	413 ± 3  (loss of propene)

* * *

Start: C=CC(=C)OC(C)F
C=COC(=C)C=C.F	+92 ± 2	235 ± 2  (loss of hydrogen fluoride)
C=CC(C)=O.C=CF	+67 ± 2	236 ± 2
C=C=CC.CC(=O)F	+45 ± 2	254 ± 2
C=C1O[C@@H](F)C[C@H]1C	-68 ± 2	310 ± 9
C=CC(=C)O.C=CF	+107 ± 2	313 ± 2
C=C1O[C@@H](F)C[C@@H]1C	-71 ± 2	343 ± 9
C/C=C1/CCC(F)O1	-71 ± 2	353 ± 9
C#CC=C.CC(O)F	+136 ± 2	361 ± 2

* * *

Start: CCC(=N)PC(N)=O
CC/C(N)=P\C(N)=O	-2 ± 2	172 ± 2  ([1,3] hydrogen shift)
CCC(=N)PC(=N)O	+58 ± 2	210 ± 2  ([1,3] hydrogen shift)
CCC(=N)P=C=O.N	+99 ± 2	246 ± 2  (loss of ammonia)
CCC1NP1C(N)=O	+9 ± 2	257 ± 9
CC=C=N.NC(O)=P	+211 ± 2	268 ± 2
CCC(=N)PN.[C-]#[O+]	+47 ± 2	268 ± 2  (loss of carbon monoxide)
CCC(=N)P.N=C=O	+82 ± 2	327 ± 3  (loss of isocyanic acid)
CC.N#CPC(N)=O	+29 ± 2	413 ± 2  (loss of ethane)